Calculated reactions (gas phase, electronic energies; relative to separate molecules; ±0.04 eV)

C[C:3](Cl)=[C:4]1CC1.Oc1nc([CH3:1])[cH:2]o1>>C[C@@:3](Cl)([C@H:2]1OC(O)=NC1=[CH2:1])[CH:4]1CC1
broken C1-H5; formed C2-C3, H5-C4
reaction energy -1.19 eV; barrier 1.61 eV

C[C:3](Cl)=C1C[CH2:4]1.C[c:1]1nc(O)o[cH:2]1>>C[C@@:1]1([C@:3](C)(Cl)C2=[CH:4]C2)N=C(O)O[CH2:2]1
broken C4-H5; formed C1-C3, C2-H5
reaction energy 0.01 eV; barrier 2.33 eV

CC(Cl)=C1C[CH2:3]1.Cc1n[c:2](O)o[cH:1]1>>CC1=N[C@@H:2](O)O[C@@H:1]1[C@H:3]1C/C1=C(\C)Cl
broken C3-H4; formed C1-C3, C2-H4
reaction energy -0.37 eV; barrier 2.85 eV